Addition, calculated (gas phase, electronic energies; relative to separate molecules; closed-shell steps only)

barrier, reaction energy in kJ/mol
- C=[N+](C)[O-].CCC(=O)O → CCC(=O)OCN(C)O: -5 ± 3, -54 ± 3
- O=C(O)CF.O=CO → O=COC(O)(O)CF: 55 ± 2, 5 ± 2
- C=P.COc1ccc(CC(=O)O)cc1 → COc1ccc(/C=C(/O)OPC)cc1: 109 ± 4, -47 ± 4
- C=CO.CCCC(=O)O → CCCC(O)(O)CC=O: 110 ± 2, -27 ± 2
- CC(=S)C12O[S+]1[C-]2O.FC1(Cl)C=C1 → C=C(S[C@@H]1C[C@]1(F)Cl)[C@@]12O[S+]1[C-]2O: 120 ± 4, -99 ± 4
- CC(=O)C(C)S.O/C=C1/CCN1 → C/C(S)=C(/C)OC1(CO)CCN1: 132 ± 4, -37 ± 4
- CNC.COC(=O)CC(=O)O → COC(=O)CC(O)(O)N(C)C: 134 ± 3, -20 ± 3
- CC(=O)CCC(=O)O.CNC → CC(=O)CCC(O)(O)N(C)C: 144 ± 3, 4 ± 3
- C=COC.O=C(O)CS → COC(C)SCC(=O)O: 146 ± 3, -98 ± 3
- CO.O=C(O)CCF → COC(O)(O)CCF: 154 ± 2, -12 ± 2
- C=CC(=C)C.NCC(=O)O → C=C(C)C(C)OC(=O)CN: 155 ± 3, -58 ± 3
- COCC(=O)O.c1ccoc1 → COCC(=O)OC1C=COC1: 161 ± 2, 7 ± 2
- C=C(C)C(=C)F.FC1=C(Cl)OC1 → C=C(C)[C@@](C)(F)[C@]1(Cl)OC=C1F: 166 ± 4, -99 ± 4
- CSCC(=O)O.NO → CSCC(O)(O)NO: 167 ± 2, -17 ± 2
- C1=NSNC1.CC(Br)C1C=C1 → C[C@@H](Br)C1=C[C@H]1N1CCNS1: 176 ± 3, -53 ± 3
- CC#CCC(=O)O.Cl → C/C(Cl)=C\CC(=O)O: 176 ± 2, -123 ± 2
- CCC(=O)O.O → CCC(O)(O)O: 180 ± 1, 15 ± 1
- C=CC(=C)OC.O=C(O)CBr → C=C(OC)C(C)O/C(O)=C\Br: 183 ± 3, 43 ± 3
- Br.O=C(O)Cc1ccc(F)cc1 → O=C(O)CC1=CCC(F)(Br)C=C1: 185 ± 4, 49 ± 4
- O=C(O)CF.Oc1ccccc1 → O=C(CF)OC1(O)C=CCC=C1: 201 ± 4, 81 ± 4
- BO.CC#CCC(=O)O → BO/C(C)=C/CC(=O)O: 227 ± 3, -111 ± 3
- C#CCC(=O)O.C=CO → C=CO/C=C/CC(=O)O: 232 ± 2, -124 ± 2
- F.O=C(O)Cc1ccc(Cl)cc1 → O=C(O)CC1=CC=C(Cl)CC1F: 252 ± 4, 73 ± 4
- CC(=O)O.Oc1ccccc1 → CC(=O)O[C@@H]1C=CC=C[C@H]1O: 255 ± 2, 95 ± 2
- O=C(O)CC1CC1.Oc1ccccc1 → O=C(O)[C@@H](C1CC1)[C@H]1C=C[C@H](O)C=C1: 320 ± 2, 60 ± 2